Isomers by computed energy, eV (gas phase, no zero-point energy; best shapes found; from a machine-learned potential, ±0.02 eV)

isomer,energy
C/C=C(\Cl)C=S,0.00
CC1SC=C1Cl,0.15
CC1=[S+][CH-]C1Cl,2.04

---

isomer,energy
CCS[C@H]1N[C@H](C)CS1,0.00
CCS[C@H]1N[C@@H](C)CS1,0.01
CCS/C=N/C(C)CS,0.37